Calculated reaction energies (electronic energies, gas phase; reactants and products apart; ±0.7 kcal/mol)

reactant: CC1(ON)OCN1N
product: C/C(=N\N)ON.C=O
reaction energy: 5.7 kcal/mol

reactant: CC1(ON)OCN1N
product: C=NN.CC(=O)ON
reaction energy: -13.6 kcal/mol

reactant: C/C(N)=C(\N)F.C=N[C@H]1C[C@@H]1Cl
product: C=C(N)[C@@](N)(F)CN[C@H]1C[C@@H]1Cl
reaction energy: -25.4 kcal/mol

reactant: C/C(N)=C(\N)F.C=N[C@H]1C[C@@H]1Cl
product: C/C(N)=C(/F)NCN[C@H]1C[C@@H]1Cl
reaction energy: -15.2 kcal/mol